Isomers, calculated energies in kcal/mol (gas phase, no zero-point energy; best shapes found; ±0.7 kcal/mol)

C=C(O)/C=C\C(=N)C(C)C < C=C(O)C1CC(=N)C1(C)C < C=C1O[C@@]2(N)C[C@@H]1C2(C)C < C=C(O)C1C=C(N)C1(C)C < C=C(O)C(C=C=N)C(C)C
0.0, 7.3, 9.6, 11.2, 16.0